Isomers by computed energy, kJ/mol (gas phase, no zero-point energy; best shapes found)

CCC1(C)O[SiH2]CS1 < C/C=C(\C)SC[SiH2]O < C=C(CC)SC[SiH2]O < C/C=C(/C)O[SiH2]CS < C=C(CC)O[SiH2]CS
0, 39 ± 2, 45 ± 2, 72 ± 2, 74 ± 2

CC(=O)/C=C(\[O-])Cc1ccc(Cl)cc1 < C=C([O-])CC(=O)Cc1ccc(Cl)cc1 < CC(=O)[C@@H]1C(=O)CC2=C[CH-]C(Cl)=C[C@H]21 < CC(=O)[C@@H]1C(=O)CC2=C[C@H]1C(Cl)=C[CH-]2
0, 67 ± 4, 160 ± 5, 308 ± 4

N=CNNCC(N)O < N[C@@H]1CNN[C@@H](N)O1 < N=CCNNC(N)O
0, 17 ± 2, 53 ± 2

C[C@@H]1N[C@@H]([C]N(C)C)[C@H](C)O1 < CCOC(C)NC#CN(C)C < CCOC(C)/N=C\[C]N(C)C
0, 29 ± 3, 48 ± 3

C=C/N=C(\C)CCN < C/C=N/C1(C)CCN1 < C=CNC1(C)CCN1
0, 12 ± 2, 37 ± 2

NCC(=O)O[O-] < NCC1([O-])OO1 < N/C=C(\[O-])OO
0, 29 ± 2, 39 ± 2

C=C(C(C)=O)C(F)(F)F < C=C(CC=O)C(F)(F)F < C=C(C1CO1)C(F)(F)F < C=[O+][CH-]C(=C)C(F)(F)F
0, 25 ± 3, 113 ± 3, 277 ± 3

C[C@@]12C[C@]1(Br)O[C@H](Br)[C@]2(N)Br < C[C@@]1(C(=N)Br)C[C@]1(Br)OCBr < C[C@H]1C[C@]1(Br)O[C@H](Br)C(=N)Br
0, 40 ± 3, 51 ± 3

C=CC(P)c1c[nH]cn1 < C=CC(P)c1cnc[nH]1 < C=CC(P)C1=NCN=C1 < C=C[C@@H]1P[C@@]12C=NCN2 < C=CC(P)C1=NCN[C]1
0, 3 ± 3, 61 ± 3, 105 ± 3, 204 ± 3

C/N=C1\CC=CC=C1F < C/N=C1/CC=CC=C1F < C=C/C=C\C(F)=C=NC
0, 13 ± 3, 155 ± 3